Loss of methylamine: 8 computed examples (gas phase, no zero-point energy; products apart; closed-shell steps only; ±0.7 kcal/mol)

reaction energy in kcal/mol
- C/N=C(/CN(O)CN)SC=N → C/N=C(/CN=O)SC=N.CN: 29
- CNS/C(C#CF)=C\N → CN.N=CC(=S)C#CF: 18
- CNC(=N)C=C(C)C → CC(C)=CC#N.CN: 11
- CCC(N)(NC)C(C)=O → CCC(=N)C(C)=O.CN: 15
- CNCC(C)N(C)C(C)=N → C=C(C)N(C)C(C)=N.CN: 16
- C[C@@H](O)[C@](O)(CN)CCO → CC(O)C(=O)CCO.CN: 15
- C[C@@](F)(C[C@@H](F)S)[C@@H](S)CN → CN.C[C@](F)(C=S)C[C@@H](F)S: 26
- C/N=C/C(C)(S)CN → C/N=C/C(C)=S.CN: 20